Calculated reactions (gas phase, no zero-point energy; closed-shell steps only; from a machine-learned potential, ±1 kcal/mol)

CS(=O)([CH2:3]C(=O)[C:1](Cc1ccc(F)cc1)=[O:2])=[O:4] → CS1(=O)=[CH:3]C(=O)[C:1](Cc2ccc(F)cc2)([OH:2])[O:4]1 (rearrangement): broken C3-H5; formed C1-O4, O2-H5; activation energy 45.5 kcal/mol, reaction energy +24.9 kcal/mol

CS(=O)(=O)[CH2:2]C(C(=O)Cc1ccc(F)cc1)=[O:1] → CS(=O)(=O)/[CH:2]=C(\C(=O)Cc1ccc(F)cc1)[OH:1] ([1,3] hydrogen shift): broken C2-H3; formed O1-H3; activation energy 67.9 kcal/mol, reaction energy +10.0 kcal/mol

C=C(C)[CH2:1]C(=[O:2])[C:3](CN(C)C)=[O:4] → C=C(C)/[CH:1]=C1/[O:2][C:3]1(CN(C)C)[OH:4] (rearrangement): broken C1-H5; formed O2-C3, O4-H5; activation energy 60.4 kcal/mol, reaction energy +26.8 kcal/mol

CC([CH2:1]C(=O)C(=O)CN(C)C)=[CH2:2] → CC(=[CH:1]C(=O)C(=O)CN(C)C)[CH3:2] (rearrangement): broken C1-H3; formed C2-H3; activation energy 66.2 kcal/mol, reaction energy -2.0 kcal/mol